Easiest calculated reactions found for C#CC#N, by partner (electronic energies, gas phase; relative to separate molecules; closed-shell steps only)

| partner | products | barrier (kJ/mol) | reaction energy (kJ/mol) |
|---|---|---|---|
| methyl azide | Cn1nncc1C#N | 68 ± 2 | -292 ± 2 |
| 1,3-butadiene | N#CC1=CCC=CC1 | 83 ± 2 | -269 ± 2 |
| isoprene | CC1=CCC(C#N)=CC1 | 85 ± 3 | -271 ± 3 |
| furan | N#CC1=C[C@@H]2C=C[C@H]1O2 | 91 ± 3 | -68 ± 3 |
| pyrrole | C#CC1=N[C@@H]2C=C[C@H]1N2 | 147 ± 3 | +87 ± 3 |
| hydrogen chloride | C#CC(=N)Cl | 179 ± 2 | -7 ± 2 |
| methyl vinyl ether | COC1C=C=C=NC1 | 184 ± 3 | +117 ± 2 |
| trimethylamine | C=C(C#N)CN(C)C | 203 ± 3 | -173 ± 2 |
| trimethylphosphine | C#CC(=N)CP(C)C | 324 ± 9 | -38 ± 2 |